Easiest reactions found, calculated (electronic energies, gas phase; reactants and products apart; closed-shell steps only; machine-learned potential)

Start: CNP(C)CC(C)C
- C/N=P/C.CC(C)C: Ea = 87 ± 1 kcal/mol   reaction energy 28 ± 1 kcal/mol
- C.C/N=P\CC(C)C: Ea = 90 ± 1 kcal/mol   reaction energy 24 ± 1 kcal/mol  (loss of methane)
- C=PNC.CC(C)C: Ea = 90 ± 1 kcal/mol   reaction energy 23 ± 1 kcal/mol
- C.CN/P=C\C(C)C: Ea = 91 ± 1 kcal/mol   reaction energy 22 ± 1 kcal/mol  (loss of methane)

* * *

Start: CCOCOC(C)(C)[SiH3]
- CCO[SiH2]C(C)(C)OC: Ea = 60 ± 1 kcal/mol   reaction energy -29 ± 1 kcal/mol
- C=C(C)[SiH3].CCOCO: Ea = 70 ± 1 kcal/mol   reaction energy 14 ± 1 kcal/mol
- CC(C)=[SiH2].CCOCO: Ea = 71 ± 1 kcal/mol   reaction energy 33 ± 1 kcal/mol
- CC.CC1(C)OCO[SiH2]1: Ea = 74 ± 1 kcal/mol   reaction energy -30 ± 1 kcal/mol  (loss of ethane)
- CC=O.COC(C)(C)[SiH3]: Ea = 79 ± 1 kcal/mol   reaction energy 14 ± 1 kcal/mol  (loss of acetaldehyde)
- CC.CC(C)([SiH3])OC=O: Ea = 93 ± 1 kcal/mol   reaction energy -11 ± 1 kcal/mol  (loss of ethane)

* * *

Start: C=CC1C=C1C
- C=C=C/C=C/C: Ea = 46 ± 1 kcal/mol   reaction energy -20 ± 1 kcal/mol
- C=C=CC(=C)C: Ea = 49 ± 2 kcal/mol   reaction energy -21 ± 1 kcal/mol
- CC1=CCC=C1: Ea = 61 ± 1 kcal/mol   reaction energy -51 ± 1 kcal/mol  ([1,3] shift of a group)

* * *

Start: C=C(CO)C(CC)CNC
- CC[C@@H](CNC)[C@@H](C)C=O: Ea = 68 ± 1 kcal/mol   reaction energy -10 ± 1 kcal/mol
- C=C(/C=C/C)CO.CNC: Ea = 78 ± 2 kcal/mol   reaction energy 22 ± 1 kcal/mol  (loss of dimethylamine)
- C=C(CO)CCC.C=NC: Ea = 110 ± 1 kcal/mol   reaction energy 21 ± 1 kcal/mol
- C#CCO.CCCCNC: Ea = 119 ± 1 kcal/mol   reaction energy 41 ± 1 kcal/mol

* * *

Start: C=CCOO.CN=[N+]=[N-]
- CN1N=NCC1COO: Ea = 19 ± 1 kcal/mol   reaction energy -28 ± 1 kcal/mol  ([3+2] cycloaddition)
- CN1CC(COO)N=N1: Ea = 19 ± 1 kcal/mol   reaction energy -28 ± 1 kcal/mol  ([3+2] cycloaddition)

* * *

Start: C#CC12CP(CS1)S2
- C#CC1=CP(CS)S1: Ea = 56 ± 2 kcal/mol   reaction energy 14 ± 1 kcal/mol
- C#CC1(S)CP=CS1: Ea = 63 ± 2 kcal/mol   reaction energy 16 ± 1 kcal/mol
- C#CC(=S)SCP=C: Ea = 72 ± 2 kcal/mol   reaction energy 29 ± 1 kcal/mol
- C1=C2SCP3CC12S3: Ea = 73 ± 2 kcal/mol   reaction energy 17 ± 1 kcal/mol

* * *

Start: CON(C)C(C)C(C)C
- C/N=C(\C)C(C)C.CO: Ea = 59 ± 1 kcal/mol   reaction energy -20 ± 1 kcal/mol  (loss of methanol)
- C=NC(C)C(C)C.CO: Ea = 60 ± 1 kcal/mol   reaction energy -17 ± 1 kcal/mol  (loss of methanol)
- C/N=C(/C)C(C)C.CO: Ea = 63 ± 1 kcal/mol   reaction energy -19 ± 1 kcal/mol  (loss of methanol)
- CC(C)C(C)N(C)CO: Ea = 89 ± 2 kcal/mol   reaction energy -34 ± 1 kcal/mol

* * *

Start: O=C1N=C=COC1=O
- N#CC1OC(=O)C1=O: Ea = 21 ± 2 kcal/mol   reaction energy -43 ± 1 kcal/mol  ([1,3] shift of a group)
- C#CN=C=O.O=C=O: Ea = 27 ± 1 kcal/mol   reaction energy -51 ± 1 kcal/mol  (retro-[4+2] cycloaddition)

* * *

Start: CC(=S)C(=O)[C@@H](C)[C@H]1CN1
- C=CC1CN1.CC(S)=C=O: Ea = 54 ± 1 kcal/mol   reaction energy 35 ± 1 kcal/mol
- C/C=C(/O)C(C)=S.C1=NC1: Ea = 56 ± 1 kcal/mol   reaction energy 41 ± 1 kcal/mol
- CC(=S)C(=O)C(C)CC=N: Ea = 65 ± 2 kcal/mol   reaction energy -18 ± 1 kcal/mol
- C=NCC(C)C(=O)C(C)=S: Ea = 68 ± 1 kcal/mol   reaction energy -8 ± 1 kcal/mol
- CC(=S)/C(O)=C(\C)C1CN1: Ea = 73 ± 1 kcal/mol   reaction energy 5 ± 1 kcal/mol  ([1,3] hydrogen shift)
- C1=NC1.CCC(=O)C(C)=S: Ea = 103 ± 1 kcal/mol   reaction energy 34 ± 1 kcal/mol

* * *

Start: COC(C)(Br)C(C)(C)C
- Br.C=C(OC)C(C)(C)C: Ea = 26 ± 1 kcal/mol   reaction energy 19 ± 1 kcal/mol  (loss of hydrogen bromide)
- COC(C)(C)C(C)(C)Br: Ea = 55 ± 1 kcal/mol   reaction energy 3 ± 1 kcal/mol
- CBr.CC(=O)C(C)(C)C: Ea = 62 ± 1 kcal/mol   reaction energy 2 ± 1 kcal/mol  (loss of bromomethane)
- C=C(Br)C(C)(C)C.CO: Ea = 73 ± 1 kcal/mol   reaction energy 22 ± 1 kcal/mol  (loss of methanol)
- COC(C)(Br)CC(C)C: Ea = 129 ± 2 kcal/mol   reaction energy 1 ± 1 kcal/mol

* * *

Start: C=CC(=C)OC.COC(=O)COO
- C=C=C(CC(O)(COO)OC)OC: Ea = 52 ± 1 kcal/mol   reaction energy 21 ± 1 kcal/mol  (addition)
- C/C=C(\CC(OO)C(=O)OC)OC: Ea = 58 ± 2 kcal/mol   reaction energy -22 ± 1 kcal/mol  (addition)
- C=CC(COOCC(=O)OC)OC: Ea = 70 ± 1 kcal/mol   reaction energy -4 ± 1 kcal/mol  (addition)

* * *

Start: CCOO.[SiH4]
- CCOO[SiH3].[H][H]: Ea = 38 ± 1 kcal/mol   reaction energy -16 ± 1 kcal/mol